Calculated barriers (gas phase, electronic energies; closed-shell steps only)

Start: [BH3-]OC(=[NH2+])CC(=C)C
* BOC(N)CC(=C)C, barrier 91 ± 2 kJ/mol
* [BH3-][OH+]C(=N)CC(=C)C, barrier 233 ± 2 kJ/mol
* [BH3-]OC(=[NH2+])[C@@H]1C[C@H]1C, barrier 334 ± 9 kJ/mol
* [BH3-]OC(=[NH2+])C=C(C)C, barrier 338 ± 2 kJ/mol
* [BH3-]O/C([NH3+])=C/C(=C)C, barrier 365 ± 2 kJ/mol
* [BH3-][O+]1CC(=C)CC1N, barrier 416 ± 2 kJ/mol

Start: C=N[C@@]1(ON)[C@@H](N)O[C@@]1(C)S
* C=N[C@](ON)(C(C)=S)[C@@H](N)O, barrier 151 ± 3 kJ/mol

Start: C/C=C/C(C)Br
* Br.C=C/C=C/C, barrier 193 ± 2 kJ/mol
* C[C@@H]1[C@H](C)[C@H]1Br, barrier 221 ± 9 kJ/mol
* Br.CC=C=CC, barrier 229 ± 9 kJ/mol

Start: CC(F)CC(C)(C)C=O
* C=CCC(C)(C)C=O.F, barrier 249 ± 3 kJ/mol
* C/C=C\C(C)(C)C=O.F, barrier 259 ± 3 kJ/mol
* C=C(C)F.CC(C)=CO, barrier 274 ± 3 kJ/mol
* C=C(F)CC(C)(C)CO, barrier 286 ± 3 kJ/mol
* CC(=O)[C@@H](C)C[C@H](C)F, barrier 313 ± 9 kJ/mol
* CC(C)=C=O.CC(C)F, barrier 364 ± 9 kJ/mol

Start: CCC1=C=C(OC)C=C1
* COC1=C2[C@@H](C)[C@H]2C=C1, barrier 266 ± 9 kJ/mol

Start: C/C=C\C(=O)C#CCF
* C=CC1C(=O)/C1=C\CF, barrier 222 ± 3 kJ/mol
* C/C=C\C(O)=C=C=CF, barrier 247 ± 3 kJ/mol
* C#CCF.CC=C=C=O, barrier 372 ± 3 kJ/mol

Start: C/C(S)=C(/CP)C(C)C
* C=C(C(C)=S)C(C)C.P, barrier 192 ± 3 kJ/mol
* C.CC(C)C(=C=S)CP, barrier 414 ± 3 kJ/mol

Start: C/N=N/C(=C\O)CCO
* CN/N=C(\C=O)CCO, barrier 27 ± 3 kJ/mol
* CNN1OCC/C1=C/O, barrier 253 ± 3 kJ/mol
* C=C(CO)/N=N/C.C=O, barrier 256 ± 3 kJ/mol
* CN/N=C1/CCOC1O, barrier 266 ± 3 kJ/mol
* C=NN/C(=C\O)CCO, barrier 304 ± 3 kJ/mol